Calculated reaction energies (gas phase, no zero-point energy; products apart; machine-learned potential, ±3 kJ/mol)

Start: CC(C)CC(C)(O)CC=O

| product | reaction energy (kJ/mol) | kind |
|---|---|---|
| C=CO.CC(=O)CC(C)C | +76 |  |
| C=C(O)CC(C)C.C=CO | +123 |  |
| C=C(CC=O)CC(C)C.O | +64 | loss of water |
| CC(=O)CC=O.CC(C)C | +48 |  |
| C.CC(C)CC(=O)CC=O | +38 | loss of methane |

Start: C/N=C(/OC)C(C)CN

| product | reaction energy (kJ/mol) | kind |
|---|---|---|
| C/C=C(/NC)OC.C=N | +146 |  |
| C=C(C)/C(=N\C)OC.N | +57 | loss of ammonia |
| C=N/C(=C/C)OC.CN | +149 | loss of methylamine |
| C.C=N/C(=C\CN)OC | +116 | loss of methane |
| C=N.CC/C(=N\C)OC | +93 |  |

Start: CC1=C=NC(=O)[C@H](N)[C@H]1C

| product | reaction energy (kJ/mol) | kind |
|---|---|---|
| C/C=C(/C)C#N.NC=C=O | -12 | retro-[4+2] cycloaddition |
| C=C1C2=N[C@@]2(O)[C@H](N)[C@H]1C | +102 |  |
| CC1=C(C)[C@@H](N)[C@]2(O)N=C12 | +97 |  |
| CC1=C=NC(O)=C(N)C1C | +53 | [1,3] hydrogen shift |